Calculated reactions (electronic energies, gas phase; relative to separate molecules; closed-shell steps only; ±0.7 kcal/mol)

Reactions of C/C=N\NCF.C=C[C@H]1C[C@@H]1Br
1. C[C@H]([C@H]1C[C@@H]1Br)[C@@H](C)/N=N/CF; barrier 32.9 kcal/mol
2. C/C=N\N(CF)[C@@H](C)[C@H]1C[C@@H]1Br; barrier 56.5 kcal/mol

* * *

Reactions of CC1C=C(S)C1.CP1=[O+]OC=1[S-]
1. C[C@H]1CC(=S)[C@@H]1S[C@H]1OOP1C; barrier 23.2 kcal/mol

* * *

Reactions of [BH3-][NH+]=C=NCOC(C)=O
1. BN/C=N/COC(C)=O; barrier 14.3 kcal/mol
2. BN=C=NCOC(C)=O.[H][H]; barrier 31.9 kcal/mol

* * *

Reactions of CCNCOBN
1. C=NCC.NBO; barrier 51.5 kcal/mol
2. NBO.[CH2-]/[NH+]=C/C; barrier 57.8 kcal/mol
3. C=C.NBOCN; barrier 71.3 kcal/mol
4. C=C.C=N.NBO; barrier 72.8 kcal/mol

* * *

Reactions of CCC/C(C)=C(/F)NN
1. CCCC(C)=C=NN.F; barrier 53.4 kcal/mol

* * *

Reactions of O=CC12CN1N2.S=c1cc[nH]s1
1. O[C@H]([C@H]1C=NSC1=S)[C@@]12CN1N2; barrier 23.9 kcal/mol
2. O[C@H](n1ccc(=S)s1)[C@@]12CN1N2; barrier 35.8 kcal/mol